Calculated relative energies of isomers, kcal/mol (electronic energies, gas phase; best shapes found; machine-learned potential)

SC1=CCCC1  0.0
S=CC1CCC1  22.1 ± 0.4
SC=C1CCC1  23.0 ± 0.4

Cc1ccc(C=S)cc1  0.0
C=C1C=CC(C=S)C=C1  34.1 ± 0.6
S=CC1=C[C@H]2C[C@H]2C=C1  36.1 ± 0.6
CC1=C[C@H]2C3=CS[C@@H]1[C@H]32  67.9 ± 0.7

NC(=O)[C@H]1CC[C@@H](c2cccs2)C1=O  0.0
NC(=O)C1=C(O)C(c2cccs2)CC1  1.2 ± 1.0
N=C(O)[C@H]1CC[C@@H](c2cccs2)C1=O  15.7 ± 1.0
N=C1O[C@H]2C=CS[C@@H]2[C@@H]2CC[C@H]1C2=O  36.7 ± 1.0

O=C1[C@H](CCl)CC[C@H]1S  0.0
OC1=C(CCl)CCC1S  8.4 ± 0.6
O=C1SC1CCCCCl  19.1 ± 0.6
O[C@@]12[C@@H](CC[C@H]1S)[C@H]2Cl  25.8 ± 0.6

N=C1C=NBC(F)(F)O1  0.0
NC(=O)C#[N+][BH-]=C(F)F  19.5 ± 2.1
NC1=C=NBC(F)(F)O1  45.0 ± 2.1

C=CC(O)OC(=O)ON  0.0
NOC(=O)C(C=O)CO  0.2 ± 0.6
NOC(=O)O/C=C/CO  9.4 ± 0.6
NOC(=O)OCC1CO1  19.1 ± 0.6

CSC1CCCC(=O)O1  0.0
CS(=O)C1CCCC1=O  20.9 ± 0.6
CS(=O)C1=C(O)CCC1  25.1 ± 0.6
CS(=O)C1CCC=C1O  31.8 ± 0.6
C[S+](O)C1=C([O-])CCC1  37.3 ± 0.6
[CH2-][S+]1OC2(O)CCCC12  49.3 ± 0.6
[CH2-][S+](O)C1CCCC1=O  49.4 ± 0.6
C[S+]1C=C([O-])CCCO1  53.4 ± 0.6
C[S+](O)[CH-]CCC=C=O  70.9 ± 0.6

CC(=O)O[C@H]1CC[C@@H](CC#N)C1=O  0.0
CC(=O)OC1=C(O)C(CC#N)CC1  6.2 ± 0.9
CC(=O)O/C=C/CC(C=O)CC#N  23.3 ± 0.9
CC(=O)O[C@H]1CC[C@@H](C=C=N)C1=O  26.9 ± 0.9
C=C1O[C@H]2CC[C@@H](CC#N)[C@]2(O)O1  34.2 ± 0.9

O=C1CCC/C1=C/O  0.0
O=CC1=C(O)CCC1  1.7 ± 0.3
O=CC1CCCC1=O  3.2 ± 0.3
O=CC1CCC=C1O  13.6 ± 0.3
C=CCC(=O)/C=C\O  18.0 ± 0.3
O=C/C=C/CCC=O  22.6 ± 0.3
O=C=CCC/C=C\O  32.8 ± 0.3

CC1SN=NC1=O  0.0
O=C1CCSN=N1  9.9 ± 0.5
OC1=CCSN=N1  17.2 ± 0.5